Lowest calculated barriers found (electronic energies, gas phase; products apart; closed-shell steps only)

Reactant: CC#CC(C)CC=O
Product: C=COC(C)=C=CC
Reaction energy: 75 ± 1 kJ/mol
Barrier: 208 ± 1 kJ/mol

Reactant: CC#CC(C)CC=O
Product: C=C=O.CC=C=CC
Reaction energy: 100 ± 1 kJ/mol
Barrier: 290 ± 2 kJ/mol

Reactant: CC#CC(C)CC=O
Product: C=C(C)C#CC.C=O
Reaction energy: 116 ± 1 kJ/mol
Barrier: 293 ± 1 kJ/mol

Reactant: CC#CC(C)CC=O
Product: CC#CC(C)/C=C/O
Reaction energy: 38 ± 1 kJ/mol
Barrier: 295 ± 1 kJ/mol

Reactant: CC#CC(C)CC=O
Product: CC1=C=C(C)OCC1
Reaction energy: 83 ± 1 kJ/mol
Barrier: 295 ± 1 kJ/mol

Reactant: CC#CC(C)CC=O
Product: CC1=CC(C)C=CO1
Reaction energy: -89 ± 1 kJ/mol
Barrier: 349 ± 2 kJ/mol

Reactant: CC#CC(C)CC=O
Product: CC1=C=C(C)C(O)C1
Reaction energy: 154 ± 1 kJ/mol
Barrier: 359 ± 1 kJ/mol

Reactant: CSSC(C)C#N
Product: CC(=S)C#N.CS
Reaction energy: 121 ± 2 kJ/mol
Barrier: 271 ± 2 kJ/mol

Reactant: CSSC(C)C#N
Product: C=S.CC(S)C#N
Reaction energy: 145 ± 2 kJ/mol
Barrier: 309 ± 2 kJ/mol

Reactant: CSSC(C)C#N
Product: [CH2-][SH+]SC(C)C#N
Reaction energy: 216 ± 2 kJ/mol
Barrier: 331 ± 2 kJ/mol

Reactant: CSSC(C)C#N
Product: CSC(C)SC#N
Reaction energy: 36 ± 2 kJ/mol
Barrier: 338 ± 2 kJ/mol

Reactant: CSSC(C)C#N
Product: CSSC(C)=C=N
Reaction energy: 97 ± 2 kJ/mol
Barrier: 371 ± 2 kJ/mol

Reactant: CCC(CC=O)c1ccco1
Product: C=C=CC(=O)C(CC)CC=O
Reaction energy: 105 ± 2 kJ/mol
Barrier: 386 ± 2 kJ/mol

Reactant: CN(O)OC(N)CN
Product: CN=O.NCC(N)O
Reaction energy: -23 ± 2 kJ/mol
Barrier: 177 ± 2 kJ/mol

Reactant: CN(O)OC(N)CN
Product: CN(O)O.N=CCN
Reaction energy: 81 ± 2 kJ/mol
Barrier: 223 ± 2 kJ/mol

Reactant: CN1OCCC1(O)O
Product: CNOCCC(=O)O
Reaction energy: -31 ± 2 kJ/mol
Barrier: 137 ± 2 kJ/mol

Reactant: CN1OCCC1(O)O
Product: CN1OCCC1=O.O
Reaction energy: -9 ± 2 kJ/mol
Barrier: 158 ± 2 kJ/mol

Reactant: CN1OCCC1(O)O
Product: C=NC(O)(O)CCO
Reaction energy: -109 ± 2 kJ/mol
Barrier: 239 ± 9 kJ/mol

Reactant: C=C(C)C(C)CC=O
Product: C=C1C[C@@H](O)C[C@@H]1C
Reaction energy: -27 ± 1 kJ/mol
Barrier: 181 ± 1 kJ/mol

Reactant: C=C(C)C(C)CC=O
Product: C=C1C[C@@H](O)C[C@H]1C
Reaction energy: -24 ± 1 kJ/mol
Barrier: 183 ± 1 kJ/mol

Reactant: C=C(C)C(C)CC=O
Product: C=COC/C(C)=C/C
Reaction energy: 70 ± 1 kJ/mol
Barrier: 210 ± 1 kJ/mol

Reactant: C=C(C)C(C)CC=O
Product: CC1=C(C)CC(O)C1
Reaction energy: -49 ± 1 kJ/mol
Barrier: 242 ± 1 kJ/mol

Reactant: C=C(C)C(C)CC=O
Product: C=C1COCCC1C
Reaction energy: 7 ± 1 kJ/mol
Barrier: 254 ± 1 kJ/mol

Reactant: C=C(C)C(C)CC=O
Product: C[C@@H]1CC(=O)C[C@H]1C
Reaction energy: -97 ± 1 kJ/mol
Barrier: 259 ± 1 kJ/mol

Reactant: C=C(C)C(C)CC=O
Product: CC1C=COC1(C)C
Reaction energy: -25 ± 1 kJ/mol
Barrier: 262 ± 1 kJ/mol

Reactant: C=C(C)C(C)CC=O
Product: C[C@@H]1CC(=O)C[C@@H]1C
Reaction energy: -92 ± 1 kJ/mol
Barrier: 266 ± 1 kJ/mol

Reactant: C=C(C)C(C)CC=O
Product: C=C(C)C(=C)C.C=O
Reaction energy: 109 ± 1 kJ/mol
Barrier: 281 ± 1 kJ/mol

Reactant: C=C(C)C(C)CC=O
Product: C[C@@H]1C=COC[C@@H]1C
Reaction energy: -17 ± 1 kJ/mol
Barrier: 289 ± 1 kJ/mol

Reactant: C=C(C)C(C)CC=O
Product: C=C(C)C(C)(C)C=O
Reaction energy: -6 ± 1 kJ/mol
Barrier: 382 ± 1 kJ/mol

Reactant: CC[C@H]1O[C@@H](F)O1
Product: CCC=O.O=CF
Reaction energy: -17 ± 2 kJ/mol
Barrier: 155 ± 2 kJ/mol

Reactant: C[C@@H]1C=C[C@H]([SiH3])C1=C=O
Product: C[C@@H]1C[C@@H]2[SiH2][C@@H]2C1=C=O
Reaction energy: 46 ± 3 kJ/mol
Barrier: 243 ± 3 kJ/mol

Reactant: C[C@@H]1C=C[C@H]([SiH3])C1=C=O
Product: CC1=C(C=O)C([SiH3])C=C1
Reaction energy: -69 ± 3 kJ/mol
Barrier: 281 ± 3 kJ/mol

Reactant: C[C@@H]1C=C[C@H]([SiH3])C1=C=O
Product: CC1C=CC([SiH3])=C1C=O
Reaction energy: -45 ± 3 kJ/mol
Barrier: 286 ± 3 kJ/mol

Reactant: O=CCC(F)COC(F)(F)F
Product: F.O=C/C=C/COC(F)(F)F
Reaction energy: 51 ± 3 kJ/mol
Barrier: 245 ± 3 kJ/mol

Reactant: O=CCC(F)COC(F)(F)F
Product: F.O=CC/C=C\OC(F)(F)F
Reaction energy: 54 ± 3 kJ/mol
Barrier: 270 ± 3 kJ/mol

Reactant: O=CCC(F)COC(F)(F)F
Product: F.O=CC/C=C/OC(F)(F)F
Reaction energy: 59 ± 3 kJ/mol
Barrier: 274 ± 3 kJ/mol

Reactant: O=CCC(F)COC(F)(F)F
Product: C=C(F)CC=O.OC(F)(F)F
Reaction energy: 55 ± 3 kJ/mol
Barrier: 282 ± 3 kJ/mol

Reactant: CC1=C(C)C(O)CNS1
Product: C=N.CC(=S)/C(C)=C/O
Reaction energy: 102 ± 3 kJ/mol
Barrier: 188 ± 3 kJ/mol

Reactant: CC1=C(C)C(O)CNS1
Product: C[C-]1C(C)C2CN[S+]1O2
Reaction energy: 191 ± 3 kJ/mol
Barrier: 306 ± 3 kJ/mol

Reactant: CC1=C(C)C(O)CNS1
Product: CC(=S)[C@@H](C)[C@@H](O)C=N
Reaction energy: 31 ± 3 kJ/mol
Barrier: 317 ± 3 kJ/mol

Reactant: CC1=C(C)C(O)CNS1
Product: C[C@@H]1SNC[C@H]2O[C@@]12C
Reaction energy: 49 ± 3 kJ/mol
Barrier: 324 ± 3 kJ/mol

Reactant: CC1=C(C)C(O)CNS1
Product: C=C(C(C)=S)C(O)CN
Reaction energy: 36 ± 3 kJ/mol
Barrier: 324 ± 3 kJ/mol

Reactant: CC(C)(C)O/C=C\O
Product: C=C(C)C.O=CCO
Reaction energy: 47 ± 1 kJ/mol
Barrier: 215 ± 1 kJ/mol

Reactant: CC(C)(C)O/C=C\O
Product: CC(C)(C)O[C]CO
Reaction energy: 183 ± 1 kJ/mol
Barrier: 259 ± 1 kJ/mol

Reactant: CC(C)(C)O/C=C\O
Product: C=C(C)C.O/C=C\O
Reaction energy: 77 ± 1 kJ/mol
Barrier: 263 ± 1 kJ/mol

Reactant: N#CCC(CCl)CC=O
Product: C=CO.N#C/C=C/CCl
Reaction energy: 144 ± 3 kJ/mol
Barrier: 249 ± 3 kJ/mol

Reactant: N#CCC(CCl)CC=O
Product: O[C@@H]1C[C@H](CCl)C=C=N1
Reaction energy: 196 ± 3 kJ/mol
Barrier: 262 ± 3 kJ/mol

Reactant: N#CCC(CCl)CC=O
Product: C=C(CC#N)CC=O.Cl
Reaction energy: 78 ± 3 kJ/mol
Barrier: 270 ± 3 kJ/mol

Reactant: N#CCC(CCl)CC=O
Product: C=C=N.O=C/C=C\CCl
Reaction energy: 219 ± 3 kJ/mol
Barrier: 304 ± 3 kJ/mol

Reactant: N#CCC(CCl)CC=O
Product: N#CCC(/C=C\O)CCl
Reaction energy: 38 ± 3 kJ/mol
Barrier: 307 ± 3 kJ/mol

Reactant: N#CCC(CCl)CC=O
Product: C=C=N.O=CC/C=C\Cl
Reaction energy: 217 ± 3 kJ/mol
Barrier: 313 ± 3 kJ/mol

Reactant: N#CCC(CCl)CC=O
Product: N=C1CC(CCl)C=CO1
Reaction energy: 22 ± 3 kJ/mol
Barrier: 338 ± 3 kJ/mol

Reactant: N#CCC(CCl)CC=O
Product: O=CC[C@@H]1C[C]N[C@@H]1Cl
Reaction energy: 160 ± 3 kJ/mol
Barrier: 377 ± 3 kJ/mol

Reactant: N#CCC(CCl)CC=O
Product: N=C=CC(CCl)CC=O
Reaction energy: 119 ± 3 kJ/mol
Barrier: 412 ± 3 kJ/mol